Reactions found by calculation (gas phase, no zero-point energy; reactants and products apart; closed-shell steps only)

C(=[O:3])[OH:4].COC(=O)/[CH:2]=[CH:1]/CCO>>COC(=O)[CH2:2][CH:1](CCO)[O:3]C=[O:4]
broken O4–H5; formed C1–O3, C2–H5
barrier 30.2 ± 0.5 kcal/mol; ΔE = -15.6 ± 0.5 kcal/mol

C(=[O:3])[OH:4].COC(=O)/[CH:2]=[CH:1]/CCO>>COC(=O)[CH:2]([CH2:1]CCO)[O:3]C=[O:4]
broken O4–H5; formed C1–H5, C2–O3
barrier 43.8 ± 0.5 kcal/mol; ΔE = -12.4 ± 0.5 kcal/mol

COC(/C=[CH:1]/CCO)=[O:2].O=[CH:3]O>>CO/C(=C/[CH:1](CCO)[C:3](=O)O)[OH:2]
broken C3–H4; formed C1–C3, O2–H4
barrier 48.8 ± 0.5 kcal/mol; ΔE = -3.6 ± 0.5 kcal/mol

CO[C:2](=O)/[CH:1]=C/CCO.O=C[OH:3]>>CO[CH:2]=O.O=C[O:3]/[CH:1]=C/CCO
broken C1–C2, O3–H4; formed C1–O3, C2–H4
barrier 104.1 ± 0.5 kcal/mol; ΔE = 16.3 ± 0.5 kcal/mol

---

C[O:2][C:1](=O)/C=C\CCO.F[B:3](F)[F:4]>>C[O:2][B:3](F)F.O=[C:1](/C=C\CCO)[F:4]
broken C1–O2, B3–F4; formed C1–F4, O2–B3
barrier 34.2 ± 0.9 kcal/mol; ΔE = 20.8 ± 0.9 kcal/mol

F[B:3](F)[F:4].O=C(/C=C\CCO)[O:1][CH3:2]>>O=C(/C=C\CCO)[O:1][B:3](F)F.[CH3:2][F:4]
broken O1–C2, B3–F4; formed O1–B3, C2–F4
barrier 54.5 ± 0.9 kcal/mol; ΔE = 14.0 ± 0.9 kcal/mol

---

C[SH:3].C[Si](C)(C)/C=C/[C:1](=O)[O:2]C>>C[OH:2].C[Si](C)(C)/C=C/[C:1](=O)[S:3]C
broken C1–O2, S3–H4; formed C1–S3, O2–H4
barrier 42.9 ± 0.9 kcal/mol; ΔE = 4.7 ± 0.8 kcal/mol

CO[C:1](/C=C/[Si](C)(C)C)=[O:2].C[SH:3]>>CO[C:1](/C=C/[Si](C)(C)C)([OH:2])[S:3]C
broken S3–H4; formed C1–S3, O2–H4
barrier 46.6 ± 0.8 kcal/mol; ΔE = 5.4 ± 0.8 kcal/mol

COC(/C=[CH:1]/[Si](C)(C)C)=[O:2].S[CH3:3]>>CO/C(=C/[CH:1]([Si](C)(C)C)[CH2:3]S)[OH:2]
broken C3–H4; formed C1–C3, O2–H4
barrier 55.7 ± 0.9 kcal/mol; ΔE = 2.4 ± 0.8 kcal/mol

CO[C:2](=O)/[CH:1]=C/[Si](C)(C)C.C[SH:3]>>CO[C:2](=O)[S:3]C.C[Si](C)(C)C=[CH2:1]
broken C1–C2, S3–H4; formed C1–H4, C2–S3
barrier 75.8 ± 0.9 kcal/mol; ΔE = 0.2 ± 0.8 kcal/mol

---

C=CC/[CH:1]=[CH:2]/C(=O)OC.c1c[cH:4]cn[cH:3]1>>C=CC[C@@H:1]1[C@@H:2](C(=O)OC)[C@H:4]2C=C[C@@H:3]1N=C2
formed C1–C3, C2–C4
barrier 29.3 ± 1.1 kcal/mol; ΔE = -3.4 ± 1.1 kcal/mol

COC(=O)/C=C/C[CH:1]=[CH2:2].c1c[cH:4]nc[cH:3]1>>COC(=O)/C=C/C[C@@H:1]1[CH2:2][C@H:4]2C=C[C@@H:3]1C=N2
formed C1–C3, C2–C4
barrier 33.3 ± 1.1 kcal/mol; ΔE = -6.1 ± 1.1 kcal/mol

---

C#C/[CH:1]=[CH:2]\C(=O)OC.N[NH2:3]>>C#C[CH:1]([CH2:2]C(=O)OC)[NH:3]N
broken N3–H4; formed C1–N3, C2–H4
barrier 40.3 ± 0.7 kcal/mol; ΔE = -21.0 ± 0.7 kcal/mol

COC(=O)/C=C\[C:1]#[CH:2].N[NH2:3]>>COC(=O)/C=C\[C:1](=[CH2:2])[NH:3]N
broken N3–H4; formed C1–N3, C2–H4
barrier 79.7 ± 0.7 kcal/mol; ΔE = -41.1 ± 0.7 kcal/mol

---

CSC[C@@H:1](C)[C@@H:2]1C[O:3]1>>CSC/[C:1](C)=[CH:2]/C[OH:3]
broken C1–H4, C2–O3; formed O3–H4
barrier 62.6 ± 0.6 kcal/mol; ΔE = -11.6 ± 0.6 kcal/mol

CSC[C@@H](C)[C@@H:1]1[CH2:2][O:3]1>>CSCC(C)[C:1]([CH3:2])=[O:3]
broken C1–H4, C2–O3; formed C2–H4
barrier 62.7 ± 2.1 kcal/mol; ΔE = -28.1 ± 0.6 kcal/mol

C[C@@H:4]([C@@H]1CO1)[CH2:3][S:2][CH3:1]>>C/[C:4](C1CO1)=[CH:3]\[SH:2].[CH4:1]
broken C1–S2, C3–H5, C4–H6; formed C1–H6, S2–H5
barrier 85.4 ± 2.1 kcal/mol; ΔE = 16.4 ± 0.6 kcal/mol